Calculated reactions, lowest barriers found (gas phase, electronic energies; reactants and products apart; closed-shell steps only; machine-learned potential)

reactant: C=C[C@@H](C)[C@H](C)C(C)(C)N
product: C=C(C)N.C=CC(C)CC
reaction energy: 15 ± 1 kcal/mol
barrier: 97 ± 2 kcal/mol

reactant: BrC1N=CON1.OC1NC=C1P
product: OC1=C(P)[C@@H]([C@H]2N[C@H](Br)NO2)N1
reaction energy: -21 ± 1 kcal/mol
barrier: 38 ± 1 kcal/mol

reactant: C=C/C=C(\C)C=O
product: C=C(C=O)/C=C\C
reaction energy: 2 ± 1 kcal/mol
barrier: 38 ± 1 kcal/mol

reactant: C=C/C=C(\C)C=O
product: CC1(C=O)C=CC1
reaction energy: 12 ± 1 kcal/mol
barrier: 50 ± 1 kcal/mol

reactant: C=C/C=C(\C)C=O
product: C=CC1OC=C1C
reaction energy: 28 ± 1 kcal/mol
barrier: 51 ± 1 kcal/mol

reactant: C=C/C=C(\C)C=O
product: O=CC1C=CCC1
reaction energy: -10 ± 1 kcal/mol
barrier: 73 ± 2 kcal/mol

reactant: NC1CCCON1
product: NC(N)CCC=O
reaction energy: -31 ± 1 kcal/mol
barrier: 60 ± 2 kcal/mol

reactant: NC1CCCON1
product: C1=NOCCC1.N
reaction energy: 9 ± 1 kcal/mol
barrier: 63 ± 1 kcal/mol

reactant: NC1CCCON1
product: N=CCCCON
reaction energy: 17 ± 1 kcal/mol
barrier: 64 ± 1 kcal/mol

reactant: B1OC=CO1.COC(O)CF
product: COC(CF)OB1OC=CO1.[H][H]
reaction energy: -19 ± 1 kcal/mol
barrier: 40 ± 1 kcal/mol

reactant: B1OC=CO1.COC(O)CF
product: CO[C@@H](CF)O[C@@H]1COBO1
reaction energy: -14 ± 1 kcal/mol
barrier: 54 ± 1 kcal/mol

reactant: B1OC=CO1.COC(O)CF
product: CO[C@@H](CF)O[C@H]1COBO1
reaction energy: -17 ± 1 kcal/mol
barrier: 54 ± 1 kcal/mol

reactant: CNS[Si]1(C)CNCC1=S
product: CN[Si]1(C)CNCC(=S)S1
reaction energy: -34 ± 1 kcal/mol
barrier: 43 ± 2 kcal/mol

reactant: CNS[Si]1(C)CNCC1=S
product: CNS[Si@@]1(C)CN2C[C@]21S
reaction energy: 26 ± 1 kcal/mol
barrier: 58 ± 1 kcal/mol

reactant: COC(C)(C)C(N)(S)C(=O)F
product: COC(C)(C)C([NH3+])([S-])C(=O)F
reaction energy: 11 ± 1 kcal/mol
barrier: 28 ± 1 kcal/mol

reactant: COC(C)(C)C(N)(S)C(=O)F
product: COC(C)(C)C1(N)SC1=O.F
reaction energy: 21 ± 1 kcal/mol
barrier: 39 ± 1 kcal/mol

reactant: COC(C)(C)C(N)(S)C(=O)F
product: COC(C)(C)[C@@]1(N)S[C@]1(O)F
reaction energy: 14 ± 1 kcal/mol
barrier: 44 ± 1 kcal/mol

reactant: COC(C)(C)C(N)(S)C(=O)F
product: COC(C)(C)C(=N)C(=O)F.S
reaction energy: 16 ± 1 kcal/mol
barrier: 46 ± 1 kcal/mol

reactant: COC(C)(C)C(N)(S)C(=O)F
product: C=C(C)OC.N/C(S)=C(/O)F
reaction energy: 38 ± 1 kcal/mol
barrier: 52 ± 1 kcal/mol

reactant: COC(C)(C)C(N)(S)C(=O)F
product: COC(C)(C)C(=N)S.F.[C-]#[O+]
reaction energy: 17 ± 1 kcal/mol
barrier: 55 ± 1 kcal/mol

reactant: COC(C)(C)C(N)(S)C(=O)F
product: COC(C)(C)C(N)=S.O=CF
reaction energy: 4 ± 1 kcal/mol
barrier: 62 ± 1 kcal/mol

reactant: CC[SiH2]C(C)(O)SNO
product: CC[SiH2]C(C)(O)S.N=O
reaction energy: 23 ± 1 kcal/mol
barrier: 49 ± 1 kcal/mol

reactant: CC[SiH2]C(C)(O)SNO
product: CC[SiH2]C(C)(O)[NH+](O)[S-]
reaction energy: 5 ± 1 kcal/mol
barrier: 52 ± 1 kcal/mol

reactant: CC[SiH2]C(C)(O)SNO
product: CC/[SiH]=C(\C)SNO.O
reaction energy: 26 ± 1 kcal/mol
barrier: 68 ± 1 kcal/mol

reactant: CC[SiH2]C(C)(O)SNO
product: C.CC[SiH2]C(=O)SNO
reaction energy: 4 ± 1 kcal/mol
barrier: 91 ± 1 kcal/mol

reactant: CPCOC#CO
product: C=PC.O=C=CO
reaction energy: -13 ± 1 kcal/mol
barrier: 24 ± 1 kcal/mol

reactant: CPCOC#CO
product: C[PH]1=CO/C1=C/O
reaction energy: 18 ± 1 kcal/mol
barrier: 52 ± 1 kcal/mol

reactant: CPCOC#CO
product: C=PC.OC#CO
reaction energy: 16 ± 1 kcal/mol
barrier: 57 ± 1 kcal/mol

reactant: C=C(C)/C(C)=C(/C)CO
product: CC1=C(C)C(C)COC1
reaction energy: -13 ± 1 kcal/mol
barrier: 65 ± 1 kcal/mol

reactant: C=C(C)/C(C)=C(/C)CO
product: C=C(C)[C@@H](C)[C@@]1(C)CO1
reaction energy: 8 ± 1 kcal/mol
barrier: 70 ± 1 kcal/mol

reactant: C=C(C)/C(C)=C(/C)CO
product: C=C(C)/C(C)=C/C.C=O
reaction energy: 16 ± 1 kcal/mol
barrier: 75 ± 2 kcal/mol

reactant: CCC1(CC=S)OCOS1
product: C=O.CCC(CC=S)=S=O
reaction energy: 18 ± 1 kcal/mol
barrier: 38 ± 1 kcal/mol

reactant: CCC1(CC=S)OCOS1
product: C=[O+][S-].CCC(=O)CC=S
reaction energy: 50 ± 1 kcal/mol
barrier: 43 ± 1 kcal/mol

reactant: CCC1(CC=S)OCOS1
product: C/C=C1\OCOS1.C=CS
reaction energy: 25 ± 1 kcal/mol
barrier: 48 ± 1 kcal/mol

reactant: CCC1(CC=S)OCOS1
product: CC/C(=C/C=S)OCOS
reaction energy: 11 ± 1 kcal/mol
barrier: 59 ± 1 kcal/mol

reactant: CCC1(CC=S)OCOS1
product: CC[C@@]12C[C@@H](S)[C@@H](OS1)O2
reaction energy: -17 ± 1 kcal/mol
barrier: 62 ± 1 kcal/mol

reactant: CC(=N)/C(CN)=C(\C)O
product: C=C(O)/C(CN)=C(/C)N
reaction energy: 1 ± 1 kcal/mol
barrier: 30 ± 1 kcal/mol

reactant: CC(=N)/C(CN)=C(\C)O
product: C=C(O)/C(CN)=C(\C)N
reaction energy: 4 ± 1 kcal/mol
barrier: 60 ± 1 kcal/mol

reactant: CC(=N)/C(CN)=C(\C)O
product: CC(=O)/C(CN)=C(/C)N
reaction energy: -13 ± 1 kcal/mol
barrier: 61 ± 1 kcal/mol

reactant: CC(=N)/C(CN)=C(\C)O
product: C[C@@H](O)[C@@]1(CN)CC1=N
reaction energy: 29 ± 1 kcal/mol
barrier: 78 ± 2 kcal/mol

reactant: CC(=N)/C(CN)=C(\C)O
product: C.C/C(O)=C(\C#N)CN
reaction energy: -3 ± 1 kcal/mol
barrier: 103 ± 1 kcal/mol